Lowest calculated barriers found (electronic energies, gas phase; products apart; closed-shell steps only)

reactant: CNC1(OC)CCN(O)S1
product: C/N=C(\CCN(O)S)OC
barrier: 154 ± 3 kJ/mol
reaction energy: +24 ± 3 kJ/mol

reactant: CNC1(OC)CCN(O)S1
product: C/N=C1\CCN(O)S1.CO
barrier: 195 ± 3 kJ/mol
reaction energy: +47 ± 3 kJ/mol

reactant: CNC1(OC)CCN(O)S1
product: CNC1(OC)CC[NH+]([O-])S1
barrier: 205 ± 3 kJ/mol
reaction energy: +75 ± 3 kJ/mol

reactant: CNC1(OC)CCN(O)S1
product: CNC(S)(CCN=O)OC
barrier: 238 ± 3 kJ/mol
reaction energy: +61 ± 3 kJ/mol

reactant: CNC1(OC)CCN(O)S1
product: CN[C@@]1(OC)C[C@@H](O)NS1
barrier: 287 ± 3 kJ/mol
reaction energy: -149 ± 3 kJ/mol

reactant: CS(=O)(=O)C1C=COC1
product: CS(=O)(O)=C1C=COC1
barrier: 268 ± 3 kJ/mol
reaction energy: +211 ± 3 kJ/mol

reactant: CS(=O)(=O)C1C=COC1
product: C=S(=O)(O)C1C=COC1
barrier: 269 ± 3 kJ/mol
reaction energy: +194 ± 3 kJ/mol

reactant: CS(=O)(=O)C1C=COC1
product: C=S1(=O)OC2CC1CO2
barrier: 286 ± 3 kJ/mol
reaction energy: +168 ± 3 kJ/mol

reactant: CS(=O)(=O)C1C=COC1
product: C/C(=C\C=O)S(C)(=O)=O
barrier: 290 ± 3 kJ/mol
reaction energy: +10 ± 3 kJ/mol

reactant: CS(=O)(=O)C1C=COC1
product: C=C(CC=O)S(C)(=O)=O
barrier: 332 ± 3 kJ/mol
reaction energy: +14 ± 3 kJ/mol

reactant: CN(S)C1(N)C/C1=N\CCl
product: CNS.N=C1C/C1=N\CCl
barrier: 265 ± 3 kJ/mol
reaction energy: +137 ± 3 kJ/mol

reactant: CN(S)C1(N)C/C1=N\CCl
product: C=NS.NC1=C(NCCl)C1
barrier: 267 ± 3 kJ/mol
reaction energy: +116 ± 3 kJ/mol

reactant: CC1=C2COCC(C1)O2
product: C=C1O[C@@H](C=O)C[C@@H]1C
barrier: 171 ± 9 kJ/mol
reaction energy: -151 ± 2 kJ/mol

reactant: CC1=C2COCC(C1)O2
product: C[C@@]12C[C@H]1COCC2=O
barrier: 228 ± 8 kJ/mol
reaction energy: +9 ± 2 kJ/mol

reactant: CC1=C2COCC(C1)O2
product: C=C1CC(CO)OC1=C
barrier: 233 ± 2 kJ/mol
reaction energy: -121 ± 2 kJ/mol

reactant: CC1=C2COCC(C1)O2
product: CC1=C2COCC([CH-]1)[OH+]2
barrier: 297 ± 2 kJ/mol
reaction energy: +182 ± 2 kJ/mol

reactant: CC1=C2COCC(C1)O2
product: CC1=C=COCC(O)C1
barrier: 323 ± 2 kJ/mol
reaction energy: +7 ± 2 kJ/mol

reactant: N[C@@H]1C=NC2=CNC[C@]21O
product: [NH3+]/C=C\[N-]C1=CNCC1=O
barrier: 226 ± 3 kJ/mol
reaction energy: +132 ± 3 kJ/mol

reactant: C=COCC(=C)B(O)O
product: C=C(CCC=O)B(O)O
barrier: 151 ± 3 kJ/mol
reaction energy: -70 ± 3 kJ/mol

reactant: C=COCC(=C)B(O)O
product: C=C(C)B(O)O.C=C=O
barrier: 217 ± 3 kJ/mol
reaction energy: +16 ± 3 kJ/mol

reactant: C=COCC(=C)B(O)O
product: C=C1COCCOB1O
barrier: 318 ± 3 kJ/mol
reaction energy: -12 ± 3 kJ/mol

reactant: C=COCC(=C)B(O)O
product: CC1(B(O)O)C=COC1
barrier: 392 ± 3 kJ/mol
reaction energy: -69 ± 3 kJ/mol

reactant: C=C1/C(=C\C)C1(O)Cl
product: C=C1C(=O)/C1=C/C.Cl
barrier: 144 ± 2 kJ/mol
reaction energy: +52 ± 2 kJ/mol

reactant: C=C1/C(=C\C)C1(O)Cl
product: C=C1/C(=C(/O)Cl)C1C
barrier: 168 ± 9 kJ/mol
reaction energy: -17 ± 2 kJ/mol

reactant: C=C1/C(=C\C)C1(O)Cl
product: C=CC1=C(C)C1(O)Cl
barrier: 175 ± 2 kJ/mol
reaction energy: -39 ± 2 kJ/mol

reactant: OC1=C[C@@H]2O[C@]2(NS)O1
product: O=C(O)/C=C\C(=O)NS
barrier: 21 ± 3 kJ/mol
reaction energy: -192 ± 3 kJ/mol